Calculated reactions (gas phase, electronic energies; relative to separate molecules; closed-shell steps only; machine-learned potential)

COc1ccc(C(O)C(=O)CO)cc1
- C=O.COc1ccc(CO)cc1.[C-]#[O+]: activation energy 328 ± 3 kJ/mol

C=C(N)C(=S)C(C)(O)F
- C=C(N)C(=S)C(C)=O.F: activation energy 188 ± 3 kJ/mol  (loss of hydrogen fluoride)
- C=C(N)C(=S)C(=C)O.F: activation energy 222 ± 3 kJ/mol  (loss of hydrogen fluoride)
- C=C([NH-])C(=[SH+])C(C)(O)F: activation energy 253 ± 9 kJ/mol  ([1,4] hydrogen shift)
- CC(=N)C(=S)C(C)(O)F: activation energy 292 ± 3 kJ/mol  ([1,3] hydrogen shift)
- C.C=C(N)C(=S)C(=O)F: activation energy 388 ± 3 kJ/mol  (loss of methane)

C=CC(S)P(C)S
- C/C=C/S.CP=S: activation energy 92 ± 2 kJ/mol
- CC(C=S)P(C)S: activation energy 203 ± 2 kJ/mol
- C/C=C/S.C=PS: activation energy 203 ± 2 kJ/mol
- C/C=C\S.C=PS: activation energy 212 ± 2 kJ/mol
- C=CCS.CP=S: activation energy 272 ± 2 kJ/mol

N#CC(=N)C1CCCO1
- N#CC1CCCO1.[C-]#[NH+]: activation energy 289 ± 3 kJ/mol
- C=CCC(O)C(=N)C#N: activation energy 362 ± 3 kJ/mol
- N#CC(=N)/C=C/CCO: activation energy 374 ± 3 kJ/mol
- N=C1C(=N)[C@H]2C[C@@H]1CO2: activation energy 426 ± 3 kJ/mol

O=C(CO)C(O)O
- O.O=CC(=O)CO: activation energy 188 ± 1 kJ/mol  (loss of water)
- O=C(O)C(O)CO: activation energy 197 ± 1 kJ/mol
- O.O=C/C(O)=C/O: activation energy 233 ± 1 kJ/mol  (loss of water)
- OC(O)[C@H]1O[C@H]1O: activation energy 236 ± 1 kJ/mol
- O/C=C(/O)C(O)O: activation energy 311 ± 1 kJ/mol  ([1,3] hydrogen shift)
- OCC(O)=C(O)O: activation energy 341 ± 1 kJ/mol  ([1,3] hydrogen shift)
- O=CCO.O=CO: activation energy 344 ± 1 kJ/mol  (loss of formic acid)
- O=C(O)C(=O)CO.[H][H]: activation energy 381 ± 1 kJ/mol  (loss of hydrogen)

C=C[C@](S)(CN)[C@@H](S)NC
- C=C[C@](S)(CN)[C@@H]([S-])[NH2+]C: activation energy 118 ± 3 kJ/mol  ([1,3] hydrogen shift)
- C=CC(=S)CN.CNCS: activation energy 285 ± 3 kJ/mol
- C=CC(=S)C(S)NC.CN: activation energy 290 ± 3 kJ/mol  (loss of methylamine)

CCC(=S)C(C)C(C)(C)OP
- C=C(C)C(C)C(=S)CC.OP: activation energy 242 ± 3 kJ/mol
- C[C@H]1C(C)(C)[O+](P)C[C@@]1(C)[S-]: activation energy 289 ± 3 kJ/mol
- C=C.CC(C=S)C(C)(C)OP: activation energy 295 ± 9 kJ/mol  (loss of ethylene)

CC#CC(O)C(=O)CO
- C=C=C1[C@H](O)[C@]1(O)CO: activation energy 251 ± 2 kJ/mol
- CC1=C=C(O)C(CO)O1: activation energy 253 ± 2 kJ/mol
- CC#CC(O)/C(O)=C\O: activation energy 309 ± 2 kJ/mol  ([1,3] hydrogen shift)
- C/C=C1/OC1C(=O)CO: activation energy 313 ± 2 kJ/mol
- CC1=CC(O)C(=O)CO1: activation energy 343 ± 2 kJ/mol

CO[C@H](Cl)[C@@H](C)Br
- CO/C=C(/C)Br.Cl: activation energy 186 ± 2 kJ/mol  (loss of hydrogen chloride)
- Br.C=CC(Cl)OC: activation energy 241 ± 2 kJ/mol  (loss of hydrogen bromide)
- Br.C/C=C(\Cl)OC: activation energy 255 ± 2 kJ/mol  (loss of hydrogen bromide)
- COCC(C)(Cl)Br: activation energy 314 ± 2 kJ/mol
- COC(Cl)CCBr: activation energy 333 ± 2 kJ/mol
- CO[C@@H](C)[C@H](Cl)Br: activation energy 335 ± 2 kJ/mol
- C.CC(Br)C(=O)Cl: activation energy 369 ± 9 kJ/mol  (loss of methane)

C#COCSN.CN1CNP1C
- CN1C=C(OCSN)P(C)NC1: activation energy 136 ± 4 kJ/mol

CC1=C=CC(N=N)=NC1
- C=N/C(=C\C#CC)N=N: activation energy 97 ± 3 kJ/mol  (ring opening)
- CC1=C=C[C]NC1.N#N: activation energy 118 ± 3 kJ/mol  (loss of nitrogen)
- CC1=C=C/C(=N\[NH-])[NH+]=C1: activation energy 182 ± 3 kJ/mol  ([1,2] hydrogen shift)

CCCC/C(C)=N\[SiH2]C
- C=C(C)N[SiH2]C.C=CC: activation energy 250 ± 3 kJ/mol  (loss of propene)
- C/C=N/[SiH2]C.C=CCC: activation energy 362 ± 3 kJ/mol